CC(=O)C/C=C/C=O with 7 partners: lowest calculated barriers found (electronic energies, gas phase; relative to separate molecules)

| partner | products | barrier (kcal/mol) | reaction energy (kcal/mol) |
|---|---|---|---|
| pyridine | CC(=O)C[C@H]1[C@H]2C=C[C@H](N=C2)[C@@H]1C=O | 30.7 ± 1.0 | -3.5 ± 1.0 |
| methanethiol | CSC(C)(O)C/C=C/C=O | 36.8 ± 0.7 | -12.2 ± 0.7 |
| hydroxylamine | CC(=O)CC(/C=C\O)ON | 21.2 ± 0.7 | -11.3 ± 0.7 |
| hydrogen fluoride | CC(O)(F)C/C=C/C=O | 34.6 ± 0.6 | -10.9 ± 0.6 |
| water | CC(=O)C/C=C/C(O)O | 39.6 ± 0.4 | -5.8 ± 0.4 |
| hydrogen cyanide | CC(=O)C/C=C/[C]OC=N | 54.0 ± 0.7 | 44.2 ± 0.7 |
| ammonia | CC(=O)CC(N)/C=C\O | 20.5 ± 0.6 | -9.6 ± 0.6 |